Loss of acetylene, calculated reaction energy (electronic energies, gas phase; products apart; closed-shell steps only; ±0.03 eV)

(reaction energy; eV)
- C=COC[C@]1(C)C(=S)C[C@@H]1N → C#C.C[C@@]1(CO)C(=S)C[C@@H]1N: 1.44
- C=COCC(Cl)SCC → C#C.CCSC(Cl)CO: 1.39
- C=CC/N=C(\C)C(O)Cl → C#C.C=N[C@H](C)[C@@H](O)Cl: 1.86
- C=CC/N=C(\C)C(O)Cl → C#C.C=N[C@H](C)[C@H](O)Cl: 1.81
- C=COCC(=C)OP(N)CN → C#C.C=C(CO)OP(N)CN: 1.50